Calculated reaction energies (gas phase, no zero-point energy; relative to separate molecules; products apart, ions in contact; closed-shell steps only; ±0.8 kcal/mol)

Reactions of CC(Br)CO.[CH2-][S+](C)C

| product | reaction energy (kcal/mol) |
|---|---|
| C=CCO.C[S+](C)C.[Br-] | -25.1 |
| CC(C)(Br)CO.CSC | -55.7 |

Reactions of CCO[N+](=O)[O-].N

| product | reaction energy (kcal/mol) |
|---|---|
| CCO.N[N+](=O)[O-] | -8.0 |

Reactions of NNC(=C=C(O)C[SiH3])CCO

| product | reaction energy (kcal/mol) |
|---|---|
| N/N=C(/C=C(/O)C[SiH3])CCO | -22.2 |
| NNC(=C=C=C[SiH3])CCO.O | +17.4 |
| C[SiH3].NNC(=C=C=O)CCO | +1.3 |
| C[SiH3].NN/C(C#CO)=C\CO | +36.4 |
| C=O.CC(=C=C(O)C[SiH3])NN | +19.3 |